Computed reactions, easiest found (gas phase, no zero-point energy; reactants and products apart; closed-shell steps only)

CC1(C)NC1(CO)OP
- CC(C)(N)C(C=O)OP: ΔE -59 ± 3 kJ/mol; Ea = 249 ± 3 kJ/mol
- C[C-](C)/[NH+]=C(/CO)OP: ΔE 118 ± 3 kJ/mol; Ea = 268 ± 9 kJ/mol
- CC(C)(N)/C(=C/O)OP: ΔE -29 ± 3 kJ/mol; Ea = 288 ± 3 kJ/mol
- CC(C)(CO)C(=N)OP: ΔE -98 ± 3 kJ/mol; Ea = 293 ± 3 kJ/mol

* * *

COC(=O)OCCCl
- C=CCl.COC(=O)O: ΔE 65 ± 2 kJ/mol; Ea = 220 ± 2 kJ/mol
- C=COC(=O)OC.Cl: ΔE 75 ± 2 kJ/mol; Ea = 281 ± 2 kJ/mol
- COC(=O)OC(C)Cl: ΔE -14 ± 2 kJ/mol; Ea = 315 ± 3 kJ/mol
- C=O.O=COCCCl: ΔE 117 ± 2 kJ/mol; Ea = 401 ± 2 kJ/mol
- CO[C]O.O=CCCl: ΔE 283 ± 2 kJ/mol; Ea = 441 ± 2 kJ/mol
- C=O.COC(=O)CCl: ΔE 116 ± 2 kJ/mol; Ea = 465 ± 2 kJ/mol

* * *

O=C(OCc1cccs1)OCC1CC1
- C=C1SC=CC1OC(=O)OCC1CC1: ΔE 81 ± 4 kJ/mol; Ea = 214 ± 4 kJ/mol

* * *

C=C=C(NC)OCCCC
- C=CC(=O)NC.C=CCC: ΔE -105 ± 3 kJ/mol; Ea = 162 ± 3 kJ/mol
- C=C(CCCC)C(=O)NC: ΔE -214 ± 3 kJ/mol; Ea = 234 ± 3 kJ/mol
- CCCCOC1=C(C)N1C: ΔE 149 ± 3 kJ/mol; Ea = 250 ± 3 kJ/mol

* * *

CC#CCOC(=O)OCC(F)(F)F
- C=C=C(C)OC(=O)OCC(F)(F)F: ΔE 10 ± 4 kJ/mol; Ea = 184 ± 4 kJ/mol
- C=C=C=C.O=C(O)OCC(F)(F)F: ΔE 98 ± 4 kJ/mol; Ea = 307 ± 4 kJ/mol
- C=O.CC#CC(=O)OCC(F)(F)F: ΔE 106 ± 4 kJ/mol; Ea = 376 ± 4 kJ/mol
- CC1=C=COC(OCC(F)(F)F)O1: ΔE 189 ± 4 kJ/mol; Ea = 415 ± 4 kJ/mol
- CC1=C=COC1(O)OCC(F)(F)F: ΔE 225 ± 4 kJ/mol; Ea = 431 ± 4 kJ/mol
- C=C=C1COC(OCC(F)(F)F)O1: ΔE 98 ± 4 kJ/mol; Ea = 488 ± 4 kJ/mol

* * *

C=C(C(O)Cl)N1CCO1
- C=NC(=C)C(O)Cl.C=O: ΔE -110 ± 3 kJ/mol; Ea = 102 ± 9 kJ/mol
- C=C(C=O)N1CCO1.Cl: ΔE 26 ± 3 kJ/mol; Ea = 123 ± 3 kJ/mol
- CC(Cl)(C=O)N1CCO1: ΔE -47 ± 3 kJ/mol; Ea = 160 ± 3 kJ/mol

* * *

O=C(OCC(F)F)OC[N+](=O)[O-]
- C=O.O=NOC(=O)OCC(F)F: ΔE 82 ± 4 kJ/mol; Ea = 219 ± 4 kJ/mol
- O=NOCOC(=O)OCC(F)F: ΔE -11 ± 4 kJ/mol; Ea = 262 ± 4 kJ/mol
- O=C(O/C=[N+](\[O-])O)OCC(F)F: ΔE 76 ± 4 kJ/mol; Ea = 280 ± 4 kJ/mol

* * *

C=CCCOC(=O)OC
- C=CC=C.COC(=O)O: ΔE 48 ± 2 kJ/mol; Ea = 204 ± 2 kJ/mol
- COC1OCC=CCO1: ΔE 103 ± 2 kJ/mol; Ea = 350 ± 2 kJ/mol
- C=C1CCOC1=O.CO: ΔE 53 ± 2 kJ/mol; Ea = 365 ± 2 kJ/mol
- COCC1CCOC1=O: ΔE -16 ± 2 kJ/mol; Ea = 378 ± 2 kJ/mol
- COC1(O)CC=CCO1: ΔE 36 ± 2 kJ/mol; Ea = 390 ± 2 kJ/mol
- C=C(CCO)C(=O)OC: ΔE 11 ± 2 kJ/mol; Ea = 396 ± 2 kJ/mol
- C=CCCO[C]O.C=O: ΔE 295 ± 2 kJ/mol; Ea = 455 ± 2 kJ/mol

* * *

O=C(O)CCOC(=O)OCc1ccc(Cl)cc1
- OC1=CCOC(O)(OCc2ccc(Cl)cc2)O1: ΔE 157 ± 5 kJ/mol; Ea = 235 ± 5 kJ/mol

* * *

NC(=O)COC(=O)OCc1ccc(C(F)(F)F)cc1
- COC(=O)OCc1ccc(C(F)(F)F)cc1.N=C=O: ΔE 68 ± 6 kJ/mol; Ea = 391 ± 6 kJ/mol

* * *

CC(=O)COC(=O)OCCC#N
- C=CC#N.CC(=O)COC(=O)O: ΔE 59 ± 4 kJ/mol; Ea = 198 ± 4 kJ/mol
- C=C(O)COC(=O)OCCC#N: ΔE 45 ± 4 kJ/mol; Ea = 293 ± 4 kJ/mol
- N#CCCOC1(O)CC(=O)CO1: ΔE 41 ± 4 kJ/mol; Ea = 341 ± 4 kJ/mol
- CC(=O)COC1(O)N=C=CCO1: ΔE 281 ± 4 kJ/mol; Ea = 350 ± 4 kJ/mol
- CC(C)=O.N#CCC=O.O=C=O: ΔE 7 ± 4 kJ/mol; Ea = 380 ± 4 kJ/mol
- C=C=O.COC(=O)OCCC#N: ΔE 110 ± 4 kJ/mol; Ea = 394 ± 4 kJ/mol
- C.N#CCCOC(=O)OC=C=O: ΔE 150 ± 4 kJ/mol; Ea = 401 ± 4 kJ/mol
- N#CCCOC(=O)CC(=O)CO: ΔE 15 ± 4 kJ/mol; Ea = 413 ± 4 kJ/mol

* * *

C=C(F)N=C=O.C=C(S)C1=CC1
- C=C(S)[C@]12C[C@H]1CC(F)=NC2=O: ΔE -267 ± 4 kJ/mol; Ea = 67 ± 4 kJ/mol
- C=C(S)[C@]12CC(F)=NC(=O)[C@H]1C2: ΔE -270 ± 4 kJ/mol; Ea = 71 ± 4 kJ/mol
- O=C1CC(S)(C2=CC2)CC(F)=N1: ΔE -142 ± 4 kJ/mol; Ea = 94 ± 4 kJ/mol
- O=C=N[C@]1(F)CC(S)=C2C[C@H]2C1: ΔE -211 ± 4 kJ/mol; Ea = 106 ± 4 kJ/mol
- CC(F)(CC(=S)C1=CC1)N=C=O: ΔE -131 ± 4 kJ/mol; Ea = 113 ± 4 kJ/mol